Computed reactions and their energies (gas phase, no zero-point energy; relative to separate molecules; products in contact; closed-shell steps only; ±3 kJ/mol)

# NNC(O)NP.S[C@]12C[C@H]1S2

| product | reaction energy (kJ/mol) | kind |
|---|---|---|
| NN[C@@H](O)N(P)[C@@H]1CC1(S)S | -137 |  |
| NNC(O)[NH2+]P.[S-][C@]12C[C@H]1S2 | 49 |  |

* * *

# C=C(BC#CC)[SiH2]C

| product | reaction energy (kJ/mol) | kind |
|---|---|---|
| C=C1B/C(=C/C)[SiH]1C | -28 |  |
| C[SiH2]C12BC1=C(C)C2 | 162 |  |